Calculated reactions (electronic energies, gas phase; relative to separate molecules; closed-shell steps only; machine-learned potential)

reactant: CP1CC(=O)N1.NC1=COC1S
product: CP(N)CC(=O)SC1OC=C1N
barrier: 27.7 ± 0.9 kcal/mol

reactant: CP1CC(=O)N1.NC1=COC1S
product: CP1C[C@](O)([C@H]2O[C@@H](S)C2=N)N1
barrier: 30.1 ± 0.8 kcal/mol

reactant: CP1CC(=O)N1.NC1=COC1S
product: CP(C)NC(=O)NC1=COC1S
barrier: 60.8 ± 0.8 kcal/mol


reactant: C=CN/C(O)=C1/CCCCO1
product: C/C=[NH+]\C([O-])=C1\CCCCO1
barrier: 31.0 ± 0.8 kcal/mol

reactant: C=CN/C(O)=C1/CCCCO1
product: C=C[NH2+]/C([O-])=C1/CCCCO1
barrier: 47.3 ± 0.8 kcal/mol

reactant: C=CN/C(O)=C1/CCCCO1
product: C=CN=C=C1CCCCO1.O
barrier: 65.8 ± 0.8 kcal/mol

reactant: C=CN/C(O)=C1/CCCCO1
product: OC1=[NH+][CH-]CC12CCCCO2
barrier: 66.6 ± 2.1 kcal/mol

reactant: C=CN/C(O)=C1/CCCCO1
product: C#C.N=C(O)C1CCCCO1
barrier: 69.0 ± 0.8 kcal/mol


reactant: CCN/N=C(\C)OC
product: CC=N.COC(C)=N
barrier: 68.4 ± 2.1 kcal/mol

reactant: CCN/N=C(\C)OC
product: C=C.CO/C(C)=N/N
barrier: 75.4 ± 0.6 kcal/mol

reactant: CCN/N=C(\C)OC
product: C=C(N=N)OC.CC
barrier: 75.5 ± 2.1 kcal/mol

reactant: CCN/N=C(\C)OC
product: C.C=N/N=C(\C)OC
barrier: 87.7 ± 2.1 kcal/mol